Calculated reactions, lowest barriers found (electronic energies, gas phase; products apart; closed-shell steps only)

{
  "reactant": "C=N[Si@H](C)[C@H](O)CBr",
  "reactions_kcal_mol": [
    {
      "product": "Br.C=N[SiH](C)CC=O",
      "barrier": 40.6,
      "reaction_energy": 5.0,
      "error": 0.6,
      "type": "loss of hydrogen bromide"
    },
    {
      "product": "C[Si@H]1NCO[C@@H]1CBr",
      "barrier": 57.2,
      "reaction_energy": -8.3,
      "error": 0.6
    },
    {
      "product": "C=N[SiH](C)/C=C/Br.O",
      "barrier": 70.0,
      "reaction_energy": 10.8,
      "error": 0.6,
      "type": "loss of water"
    },
    {
      "product": "C=N[SiH](C)/C=C\\Br.O",
      "barrier": 72.8,
      "reaction_energy": 11.4,
      "error": 0.6,
      "type": "loss of water"
    },
    {
      "product": "C#N.C[SiH2]C(O)CBr",
      "barrier": 78.4,
      "reaction_energy": 25.3,
      "error": 0.6,
      "type": "loss of hydrogen cyanide"
    },
    {
      "product": "C=N[SiH](C)C=O.CBr",
      "barrier": 96.5,
      "reaction_energy": 22.6,
      "error": 0.6,
      "type": "loss of bromomethane"
    },
    {
      "product": "C[Si@H]1NC[C@@H](Br)[C@H]1O",
      "barrier": 101.2,
      "reaction_energy": -18.0,
      "error": 0.6
    }
  ]
}


{
  "reactant": "C[C@H]1C[C@@H]2[SiH2]O[C@H](C)[C@H]12",
  "reactions_kcal_mol": [
    {
      "product": "C=CC.CC1C=C[SiH2]O1",
      "barrier": 68.0,
      "reaction_energy": 19.6,
      "error": 2.1,
      "type": "retro-[2+2] cycloaddition"
    },
    {
      "product": "C[C@H]1CC=[SiH]O[C@H](C)C1",
      "barrier": 71.4,
      "reaction_energy": 16.5,
      "error": 2.1
    },
    {
      "product": "C=CC[C@H]1C[C@@H](C)O[SiH2]1",
      "barrier": 96.7,
      "reaction_energy": 0.4,
      "error": 0.6
    },
    {
      "product": "C=C[C@H]1[C@@H](C)O[SiH2][C@H]1C",
      "barrier": 98.6,
      "reaction_energy": 1.0,
      "error": 0.6
    },
    {
      "product": "C[C@H]1C=C[SiH2]O[C@H](C)C1",
      "barrier": 121.9,
      "reaction_energy": -4.9,
      "error": 2.1
    }
  ]
}


{
  "reactant": "C=C(C)C(C)=C(O)O",
  "reactions_kcal_mol": [
    {
      "product": "CC(C)=C(C)C(=O)O",
      "barrier": 16.1,
      "reaction_energy": -22.7,
      "error": 0.3,
      "type": "[1,5] hydrogen shift"
    },
    {
      "product": "C=C(C)C(C)=C=O.O",
      "barrier": 49.2,
      "reaction_energy": 11.3,
      "error": 0.4,
      "type": "loss of water"
    },
    {
      "product": "C=C(C)C(C)C(=O)O",
      "barrier": 56.2,
      "reaction_energy": -21.3,
      "error": 0.4,
      "type": "[1,3] hydrogen shift"
    }
  ]
}